Calculated reactions, lowest barriers found (gas phase, electronic energies; reactants and products apart; closed-shell steps only; from a machine-learned potential)

From C[C@H]1NCN2[C@H](C)P12

| product | reaction energy (kcal/mol) | barrier (kcal/mol) |
|---|---|---|
| C/C=[N+]1\CNC(C)[P-]1 | 10.4 ± 0.6 | 39.5 ± 0.6 |
| CC1=NCNC(C)P1 | -8.7 ± 0.6 | 47.8 ± 2.1 |
| C=N[C@H](C)P1N[C@@H]1C | 7.9 ± 0.6 | 56.9 ± 0.6 |
| C=CP1NCNC1C | -10.0 ± 0.6 | 69.5 ± 0.6 |
| C=CP1C(C)N1CN | 10.4 ± 0.6 | 70.7 ± 0.6 |
| C[C@H]1N[C@H]2[C@H](C)N2P1 | 5.0 ± 0.6 | 78.2 ± 2.1 |
| C/C=N/CN1PC1C | 12.2 ± 0.6 | 79.7 ± 0.6 |

From C/C(BO)=C/N.OCC1=CC1S

| product | reaction energy (kcal/mol) | barrier (kcal/mol) |
|---|---|---|
| C[C@](BO)(C=N)[C@H]1[C@@H](S)[C@@H]1CO | -45.1 ± 0.8 | 17.6 ± 0.8 |

From CCB(N)O

| product | reaction energy (kcal/mol) | barrier (kcal/mol) |
|---|---|---|
| CC.NB=O | 22.4 ± 0.4 | 70.3 ± 0.3 |
| C=C.NBO | 33.4 ± 0.3 | 71.4 ± 0.3 |
| [NH3+][B-]1(O)CC1 | 53.1 ± 0.3 | 79.9 ± 0.3 |
| CC.N=BO | 43.8 ± 0.3 | 84.1 ± 0.4 |
| CC1OB1N.[H][H] | 63.8 ± 0.4 | 113.0 ± 0.4 |

From CC1=C(/N=C(\F)Cl)C1

| product | reaction energy (kcal/mol) | barrier (kcal/mol) |
|---|---|---|
| C=C1C/C1=N/C(F)Cl | 0.1 ± 0.6 | 45.0 ± 0.6 |
| CC1=CC/1=N\C(F)Cl | -6.4 ± 0.6 | 62.0 ± 0.6 |

From CO/N=C(\F)C(C=N)C=O

| product | reaction energy (kcal/mol) | barrier (kcal/mol) |
|---|---|---|
| C#N.CO/N=C(F)/C=C/O | 8.9 ± 0.7 | 34.2 ± 0.7 |

From CN1S[C@]2(O)CC[C@]12C

| product | reaction energy (kcal/mol) | barrier (kcal/mol) |
|---|---|---|
| CN(S)C1(C)CCC1=O | -8.0 ± 0.6 | 36.8 ± 0.7 |
| CN([S-])C1(C)CCC1=[OH+] | 34.1 ± 2.1 | 44.8 ± 2.1 |
| C=C1CCC1(O)SNC | 1.4 ± 0.6 | 64.7 ± 0.6 |
| CC1=C(O)CCSN1C | -19.4 ± 0.6 | 66.6 ± 2.1 |
| CC1CCC(=O)SN1C | -32.0 ± 0.6 | 71.9 ± 0.6 |
| CCC1(C)C(=O)SN1C | -22.5 ± 0.6 | 74.0 ± 0.6 |

From CC(=O)/C=C\S.CPC1(C)CS1

| product | reaction energy (kcal/mol) | barrier (kcal/mol) |
|---|---|---|
| C/C(=C/CS)OP(C)C1(C)CS1 | -21.4 ± 0.8 | 41.5 ± 2.2 |
| C/C(O)=C/[C@H](S)P(C)[C@@]1(C)CS1 | -15.6 ± 0.8 | 43.8 ± 0.9 |
| CP[C@]1(C)CO[C@@](C)(/C=C\S)S1 | -11.2 ± 0.8 | 61.0 ± 2.2 |
| CC(=O)C[C@H](S)P(C)[C@]1(C)CS1 | -24.4 ± 0.8 | 69.7 ± 0.9 |

From CCC(C)=C=CBr

| product | reaction energy (kcal/mol) | barrier (kcal/mol) |
|---|---|---|
| Br.C#C/C(C)=C\C | 16.6 ± 0.5 | 46.5 ± 0.5 |
| Br.C#CC(=C)CC | 19.7 ± 0.5 | 47.4 ± 0.5 |
| C#CC(C)(Br)CC | 1.1 ± 0.5 | 47.8 ± 2.1 |
| CC1(/C=C\Br)CC1 | -2.8 ± 0.5 | 56.0 ± 2.1 |
| C=C.CC#CCBr | 27.0 ± 0.5 | 57.8 ± 0.5 |

From CC1(F)OCCC1=S

| product | reaction energy (kcal/mol) | barrier (kcal/mol) |
|---|---|---|
| C=C1OCCC1=S.F | 17.2 ± 0.6 | 49.6 ± 0.6 |
| CC1=[O+]CC=C1[S-].F | 31.5 ± 0.6 | 53.5 ± 0.6 |
| CC1(F)OCC=C1S | 0.8 ± 0.6 | 56.2 ± 0.6 |
| CC1(F)[OH+]CC=C1[S-] | 55.4 ± 0.6 | 71.8 ± 0.6 |
| CC(=O)C(=S)CCF | 6.3 ± 0.6 | 75.5 ± 0.6 |
| C=C(F)C(=S)CCO | 20.9 ± 0.6 | 77.3 ± 0.6 |

From O=C(Br)CC(CO)OS

| product | reaction energy (kcal/mol) | barrier (kcal/mol) |
|---|---|---|
| Br.O=C1CC(OS)CO1 | 0.5 ± 0.6 | 24.5 ± 0.6 |
| OC[C@H]1C[C@@](O)(Br)SO1 | -0.4 ± 0.6 | 43.1 ± 0.6 |
| O[C@]1(Br)C[C@@H](OS)CO1 | 1.9 ± 0.6 | 45.2 ± 0.6 |
| O=C(Br)C/C=C\O.OS | 13.9 ± 0.6 | 65.4 ± 0.6 |

From C#CCC(O)CC(=O)CCC(C)=O

| product | reaction energy (kcal/mol) | barrier (kcal/mol) |
|---|---|---|
| C#CC[C@H](O)C[C@]1(O)CC=C(C)O1 | 9.5 ± 0.5 | 44.9 ± 0.5 |
| C#CC[C@H](O)/C=C1/CC[C@](C)(O)O1 | 11.0 ± 0.5 | 49.4 ± 0.5 |
| C=C1CC(CC(=O)CCC(C)=O)O1 | -5.4 ± 0.5 | 81.7 ± 0.6 |
| C#CC.CC(=O)CCC(=O)CC=O | 18.3 ± 0.5 | 95.6 ± 0.5 |
| C#CCC(O)CCCC(C)=O.[C-]#[O+] | 11.8 ± 0.5 | 112.8 ± 2.1 |

From CB(S)C(C)(CF)SC=N

| product | reaction energy (kcal/mol) | barrier (kcal/mol) |
|---|---|---|
| CB([S-])C(C)(CF)SC=[NH2+] | 8.6 ± 0.7 | 36.6 ± 0.7 |
| C=C(CF)B(C)S.NC=S | 9.2 ± 0.7 | 46.6 ± 0.7 |
| C=C(CF)SC=N.CBS | 31.0 ± 0.7 | 50.5 ± 0.7 |